Computed reactant, transition state and product (electronic energies, gas phase; ±3 kJ/mol)

F[C@](Cl)(C#CCl)[C@H]1CN1 → [CH2-]/[NH+]=C\C(F)(Cl)C#CCl (ring opening)

13
reactant, positions in Å
F 0.68 0.35 -1.56
C -0.38 -0.13 -0.82
Cl -1.01 -1.57 -1.67
C -1.42 0.89 -0.76
C -2.27 1.74 -0.66
Cl -3.42 2.88 -0.55
C 0.11 -0.54 0.54
C 1.48 -1.06 0.69
N 1.12 0.28 1.21
H -0.68 -0.90 1.18
H 2.09 -1.10 -0.21
H 1.68 -1.80 1.44
H 1.46 0.98 0.56

13
transition state, 208 kJ/mol above the reactant
F 0.55 0.25 -1.51
C -0.48 -0.14 -0.71
Cl -1.11 -1.70 -1.38
C -1.56 0.84 -0.82
C -2.44 1.66 -0.84
Cl -3.65 2.76 -0.89
C -0.03 -0.27 0.72
C 1.87 -1.03 0.45
N 1.25 0.00 1.10
H -0.83 -0.35 1.44
H 2.61 -0.87 -0.32
H 1.63 -2.02 0.78
H 1.65 0.89 1.37

13
product, +78 kJ/mol relative to the reactant
F 0.16 0.16 -1.74
C -0.59 -0.01 -0.59
Cl -1.00 -1.82 -0.63
C -1.84 0.72 -0.70
C -2.88 1.33 -0.78
Cl -4.28 2.15 -0.90
C 0.15 0.36 0.61
C 2.13 -1.01 0.19
N 1.35 -0.19 0.88
H -0.33 0.91 1.39
H 3.06 -1.30 0.65
H 1.83 -1.33 -0.79
H 1.71 0.08 1.78

Bond lengths, start to saddle to product (Å; atoms in order): C7–C8 1.47, 2.06, 2.44